Computed reactions and their energies (gas phase, electronic energies; products apart; machine-learned potential, ±3 kJ/mol)

{
 "reactant": "N#CCC(O)CC(=O)CB(O)O",
 "reactions_kj_mol": [
  {
   "product": "C=C(O)CB(O)O.N#CCC=O",
   "reaction_energy": 138
  },
  {
   "product": "C=C=N.O=CCC(=O)CB(O)O",
   "reaction_energy": 192
  },
  {
   "product": "C=C=N.O=C(/C=C\\O)CB(O)O",
   "reaction_energy": 165
  },
  {
   "product": "N=C1CC(CC(=O)CB(O)O)O1",
   "reaction_energy": 52
  },
  {
   "product": "CC#N.O=CCC(=O)CB(O)O",
   "reaction_energy": 75
  },
  {
   "product": "CC(=O)CB(O)O.N#CCC=O",
   "reaction_energy": 71
  }
 ]
}

{
 "reactant": "O=C(CCO)COC(F)(F)F",
 "reactions_kj_mol": [
  {
   "product": "C=C(O)COC(F)(F)F.C=O",
   "reaction_energy": 127,
   "type": "loss of formaldehyde"
  },
  {
   "product": "OC1(COC(F)(F)F)CCO1",
   "reaction_energy": 48
  },
  {
   "product": "C=CC(=O)COC(F)(F)F.O",
   "reaction_energy": 57,
   "type": "loss of water"
  },
  {
   "product": "O=C(CF)CCO.O=C(F)F",
   "reaction_energy": 46
  },
  {
   "product": "OC/C=C(\\O)COC(F)(F)F",
   "reaction_energy": 47,
   "type": "[1,3] hydrogen shift"
  },
  {
   "product": "COC(F)(F)F.O=C1CCO1",
   "reaction_energy": 49
  },
  {
   "product": "CCO.O=C=COC(F)(F)F",
   "reaction_energy": 180,
   "type": "loss of ethanol"
  },
  {
   "product": "C=O.CC(=O)COC(F)(F)F",
   "reaction_energy": 82,
   "type": "loss of formaldehyde"
  }
 ]
}

{
 "reactant": "CC(=O)CC(=O)CC(O)CN",
 "reactions_kj_mol": [
  {
   "product": "CC(=O)C[C@]1(O)C[C@@H](O)CN1",
   "reaction_energy": -11
  },
  {
   "product": "C=C(O)CC(C)=O.NCC=O",
   "reaction_energy": 111
  },
  {
   "product": "CC(C)=O.O=C1CC(O)CN1",
   "reaction_energy": -18,
   "type": "loss of acetone"
  },
  {
   "product": "C/C(O)=C\\C(=O)CC(O)CN",
   "reaction_energy": 23,
   "type": "[1,3] hydrogen shift"
  },
  {
   "product": "CC(=O)/C=C(\\O)CC(O)CN",
   "reaction_energy": -13,
   "type": "[1,3] hydrogen shift"
  },
  {
   "product": "C=C(O)CC(=O)CC(O)CN",
   "reaction_energy": 54,
   "type": "[1,3] hydrogen shift"
  },
  {
   "product": "CC(=O)CC(=O)C/C=C\\N.O",
   "reaction_energy": 40,
   "type": "loss of water"
  }
 ]
}